Loss of water, calculated reaction energy (electronic energies, gas phase; products apart; closed-shell steps only; machine-learned potential)

reaction energy in eV
O=C(O)C(=O)OCS → O.O=C1OCSC1=O: +0.45 ± 0.02
C=C(Cl)/C(N)=N/C(C)NO → C=C(Cl)/C(N)=N/C(C)=N.O: -1.64 ± 0.03
C=C=CCC(C)O → C=C=C/C=C/C.O: +0.46 ± 0.01
CCC(O)CCSC → C/C=C/CCSC.O: +0.55 ± 0.02
CC(=C=CO)C1CN(N)CO1 → C#CC(=C)C1CN(N)CO1.O: +0.68 ± 0.03
CCC(C)(C)CC(C)(O)F → CCC(C)(C)/C=C(\C)F.O: +0.99 ± 0.03